Calculated reactions, lowest barriers found (electronic energies, gas phase; products apart; machine-learned potential)

reaction, reaction energy, barrier (kcal/mol)
C=C1CPC1=C >> C=C1CP2CC12  -6.4 ± 0.4  50.1 ± 2.1
C=C1CPC1=C >> C1CC2=C1CP2  28.1 ± 0.4  59.6 ± 0.4
C=C1CPC1=C >> C=C1P2CC12C  3.9 ± 0.4  64.1 ± 2.0
N[C@H]1CCN[C@@H]1O >> NCCC(N)C=O  5.1 ± 0.5  37.6 ± 0.5
N[C@H]1CCN[C@@H]1O >> NC1C=NCC1.O  9.4 ± 0.5  50.4 ± 0.5
N[C@H]1CCN[C@@H]1O >> NC1=CNCC1.O  13.4 ± 0.5  55.9 ± 0.5
N[C@H]1CCN[C@@H]1O >> N[C-]1CC[NH2+]C1O  65.7 ± 0.5  74.4 ± 0.6
N[C@H]1CCN[C@@H]1O >> N[C@H]1[CH-]C[NH2+][C@@H]1O  71.5 ± 0.5  76.8 ± 0.5
N[C@H]1CCN[C@@H]1O >> NCCC/N=C\O  7.5 ± 0.5  103.7 ± 0.5